Computed reactions, easiest found (gas phase, electronic energies; reactants and products apart; closed-shell steps only)

Reactions of C#CCC1CCC(=O)N1
- C#CCC1CCC(O)=N1: barrier 51.9 ± 0.6 kcal/mol, energy change 11.3 ± 0.6 kcal/mol
- C=C=C.O=C1CCC=N1: barrier 57.8 ± 0.6 kcal/mol, energy change 29.9 ± 0.6 kcal/mol
- C#C/C=C/CCC(=N)O: barrier 76.2 ± 0.6 kcal/mol, energy change 24.1 ± 0.6 kcal/mol
- C#CCC1CC=C(O)N1: barrier 77.3 ± 0.6 kcal/mol, energy change 26.3 ± 0.6 kcal/mol
- C#CCC(=N)CCC=O: barrier 91.5 ± 0.6 kcal/mol, energy change 30.4 ± 0.6 kcal/mol
Reactions of C/N=C(\C)C=S.FCC12C=C1N2
- CN[C@@](C)(C=S)[C@@H]1C2=N[C@@]21CF: barrier 15.6 ± 0.9 kcal/mol, energy change -20.9 ± 0.8 kcal/mol
Reactions of O=C1CCC([N+](=O)[O-])N1
- O=C1CCC=N1.O=NO: barrier 37.9 ± 0.6 kcal/mol, energy change 24.8 ± 0.6 kcal/mol
- N=CCCC(=O)ON=O: barrier 45.2 ± 0.6 kcal/mol, energy change 21.1 ± 0.6 kcal/mol
- O=NOC1CCC(=O)N1: barrier 46.4 ± 0.6 kcal/mol, energy change -0.4 ± 0.6 kcal/mol
- O=C1CC[C]N1.O=NO: barrier 50.1 ± 0.6 kcal/mol, energy change 55.0 ± 0.6 kcal/mol
- O=NO.[O-]C1=CCC=[NH+]1: barrier 55.4 ± 0.7 kcal/mol, energy change 54.1 ± 0.7 kcal/mol
- O=C1CC/C(=[N+](/[O-])O)N1: barrier 66.2 ± 0.6 kcal/mol, energy change 11.2 ± 0.6 kcal/mol
Reactions of C=C(S)/C=C1/CNB[SiH2]C1
- C=C1/C=C(/S)C[SiH2]BNC1: barrier 32.5 ± 0.7 kcal/mol, energy change -0.5 ± 0.7 kcal/mol
- C/C(S)=C\C1=C[SiH2]BNC1: barrier 39.0 ± 0.7 kcal/mol, energy change -0.4 ± 0.7 kcal/mol
- SC1=CC2(CNB[SiH2]C2)C1: barrier 46.7 ± 0.7 kcal/mol, energy change 7.6 ± 0.7 kcal/mol
- C=C1S[C@@H]1[C@H]1CNB[SiH2]C1: barrier 59.0 ± 0.7 kcal/mol, energy change 6.9 ± 0.7 kcal/mol
- C/C(S)=C\[C@@]12CNB[Si@@H]1C2: barrier 72.4 ± 0.7 kcal/mol, energy change 10.6 ± 0.7 kcal/mol
- C/C(S)=C/C1=CNB[SiH2]C1: barrier 82.2 ± 0.7 kcal/mol, energy change -4.6 ± 0.7 kcal/mol
Reactions of CC(F)(CO)CNS
- CC(CO)(CF)NS: barrier 58.1 ± 0.6 kcal/mol, energy change 4.2 ± 0.6 kcal/mol
- C=C(CO)CNS.F: barrier 60.1 ± 0.6 kcal/mol, energy change 19.5 ± 0.6 kcal/mol
- C/C(=C/NS)CO.F: barrier 64.5 ± 0.6 kcal/mol, energy change 16.6 ± 0.6 kcal/mol
- C/C(=C\O)CNS.F: barrier 65.2 ± 0.6 kcal/mol, energy change 14.2 ± 0.6 kcal/mol
- C=O.CC(F)CNS: barrier 92.6 ± 0.6 kcal/mol, energy change 22.3 ± 0.6 kcal/mol
- CCC(O)(F)CNS: barrier 110.8 ± 0.6 kcal/mol, energy change -6.3 ± 0.6 kcal/mol
- C=NS.CC(F)CO: barrier 111.6 ± 0.6 kcal/mol, energy change 22.3 ± 0.6 kcal/mol
Reactions of C#C/C(C)=C(/O)CO
- C=C=C(C)/C(O)=C/O: barrier 48.0 ± 0.3 kcal/mol, energy change -3.3 ± 0.3 kcal/mol
- C=C=C(C)C1(O)CO1: barrier 58.7 ± 0.3 kcal/mol, energy change 13.1 ± 0.3 kcal/mol
- C=C1OCC(O)=C1C: barrier 62.6 ± 0.3 kcal/mol, energy change -27.3 ± 0.3 kcal/mol
- C#CC(C)C(=O)CO: barrier 63.6 ± 0.3 kcal/mol, energy change -5.0 ± 0.3 kcal/mol
- C=C=C(C)C(=O)CO: barrier 77.7 ± 0.3 kcal/mol, energy change -12.0 ± 0.3 kcal/mol
- CC1=C=COCC1O: barrier 85.8 ± 0.3 kcal/mol, energy change 21.0 ± 0.3 kcal/mol
- C#CC(C)=C=CO.O: barrier 91.5 ± 0.3 kcal/mol, energy change 32.1 ± 0.3 kcal/mol
Reactions of C=C1O[C@@H](NO)[C@@H]1C
- CC(=O)C(C)/C=N/O: barrier 34.2 ± 0.6 kcal/mol, energy change -28.2 ± 0.6 kcal/mol
- C=C(O)C(C)/C=N/O: barrier 38.0 ± 0.6 kcal/mol, energy change -17.0 ± 0.6 kcal/mol
- C/C=C/NO.C=C=O: barrier 40.1 ± 0.6 kcal/mol, energy change 12.8 ± 0.6 kcal/mol
- C/C=C(/C)O/C=N/O: barrier 60.8 ± 0.6 kcal/mol, energy change -9.6 ± 0.6 kcal/mol
Reactions of C=CCC(N)CC(=C)C
- C=C(C)C.C=CCC=N: barrier 49.3 ± 0.6 kcal/mol, energy change 17.6 ± 0.6 kcal/mol
- C=C(C)CC=N.C=CC: barrier 49.7 ± 0.7 kcal/mol, energy change 17.7 ± 0.6 kcal/mol
- CC1(C)CC=CC(N)C1: barrier 55.8 ± 0.6 kcal/mol, energy change -23.2 ± 0.6 kcal/mol
- C=CC/C=C/C(=C)C.N: barrier 66.2 ± 0.6 kcal/mol, energy change 10.6 ± 0.6 kcal/mol